Calculated reactions (electronic energies, gas phase; closed-shell steps only)

reactant: N/C=C/[B:3]([CH2:2][CH3:1])[SiH3:4]
product: N/C=C/[BH:3][CH2:1][CH2:2][SiH3:4]
bonds: broken C1–H5, C2–B3, B3–Si4; formed C1–B3, C2–Si4, B3–H5
barrier: 33.0 ± 0.5 kcal/mol

reactant: C[C@@H](Cl)[C@@H]1[O:1][C:2]1(C)[CH3:3]
product: C[C@@H](Cl)[C@H]([OH:1])[C:2](C)=[CH2:3]
bonds: broken O1–C2, C3–H4; formed O1–H4
barrier: 60.4 ± 0.6 kcal/mol

reactant: C[C@@H](Cl)[C@@H:1]1[O:2][C:3]1(C)C
product: CC(Cl)[C:1](=[O:2])[CH:3](C)C
bonds: broken C1–H4, O2–C3; formed C3–H4
barrier: 65.6 ± 2.1 kcal/mol

reactant: CC1(C)[C@H:2]([C@@H:1](C)Cl)[O:3]1
product: CC(C)(/[CH:2]=[C:1](\C)Cl)[OH:3]
bonds: broken C1–H4, C2–O3; formed O3–H4
barrier: 68.0 ± 0.6 kcal/mol

reactant: C[C@@H:1]1[O:2][C@@H:3](C)[Si:4]1(C)N
product: C/[CH:1]=[Si:4](/C)N.C[CH:3]=[O:2]
bonds: broken C1–O2, C3–Si4
barrier: 56.3 ± 2.1 kcal/mol

reactant: C[C@@H]1[Si](C)(N)[C@@H:2]([CH3:3])[O:1]1
product: C[C@H]([Si@@](C)(N)[CH:2]=[CH2:3])[OH:1]
bonds: broken O1–C2, C3–H4; formed O1–H4
barrier: 59.9 ± 0.6 kcal/mol

reactant: C[C@H]1[Si](C)(N)[C@H:2]([CH3:3])[O:1]1
product: C[C@@H]([Si@@](C)(N)[CH:2]=[CH2:3])[OH:1]
bonds: broken O1–C2, C3–H4; formed O1–H4
barrier: 61.1 ± 0.6 kcal/mol

reactant: C[C@@H]1O[C@@H:1](C)[Si:2]1(C)[NH2:3]
product: CC(O[CH2:1]C)[Si:2](C)=[NH:3]
bonds: broken C1–Si2, N3–H4; formed C1–H4
barrier: 74.1 ± 0.6 kcal/mol

reactant: CO/C(=C(\C(O)=C=O)[CH3:3])[CH2:1][Br:2]
product: COC(C(C(O)=C=O)=[CH2:3])=[CH2:1].[BrH:2]
bonds: broken C1–Br2, C3–H4; formed Br2–H4
barrier: 32.9 ± 0.8 kcal/mol

reactant: C/C(C(O)=[C:4]=O)=[C:3](\CBr)[O:2][CH3:1]
product: CC1=C(O)[C:4](=O)[O+:2]([CH2-:1])[CH:3]1CBr
bonds: broken C1–H5; formed O2–C4, C3–H5
barrier: 60.0 ± 0.8 kcal/mol